Computed activation energies (electronic energies, gas phase; ±3 kJ/mol)

reaction, barrier (kJ/mol)
C=C=C([SiH3])C(C=C)(CF)ON>>NO/C(=C/CCC#C[SiH3])CF,147
C=C=C([SiH3])C(C=C)(CF)ON>>C=C/C([SiH3])=C(/C=C)CF.N=O,187
C=C=C([SiH3])C(C=C)(CF)ON>>C#C[C@@]1([SiH3])[C@@H](C)[C@]1(CF)ON,187
C=C=C([SiH3])C(C=C)(CF)ON>>C=C=C([SiH3])/C(=C\C)CF.N=O,189
C=C=C([SiH3])C(C=C)(CF)ON>>C=C=C([SiH3])/C(=C/C)CF.N=O,194
C=C=C([SiH3])C(C=C)(CF)ON>>C=C=C1[SiH2]CCC1(CF)ON,235